Easiest reactions found, calculated (electronic energies, gas phase; relative to separate molecules; products in contact; ±0.1 eV)

reaction, barrier, reaction energy (eV)
C/C=C(\C)N=S.CPCN1N=CS1>>CC/C(C)=N\SP(C)CN1N=CS1,0.87,-2.22
C/C=C(\C)N=S.CPCN1N=CS1>>CCC(C)=[N+]=S.CP/C=N/N=C\[S-],1.51,-0.33
C/C=C(\C)N=S.CPCN1N=CS1>>CC/C(C)=N\SCPCN1N=CS1,1.82,-1.48